Computed reactant, transition state and product (gas phase, no zero-point energy; from a machine-learned potential, ±0.6 kcal/mol)

C[Si@H](OPO)[C@H](Cl)CO → C=CCl.C[SiH](O)OPO

19
reactant, positions in Å
C -1.9 -0.5 -1.5
Si -0.3 -0.3 -0.6
O -0.5 -0.7 1.0
P 0.3 -1.8 1.9
O -0.4 -3.2 1.6
C 0.1 1.6 -0.5
Cl 0.5 2.0 -2.2
C 1.2 1.9 0.4
O 2.3 1.0 0.2
H -2.7 0.1 -1.0
H -1.8 -0.2 -2.5
H -2.2 -1.5 -1.5
H 0.8 -1.0 -1.2
H -0.4 -1.6 3.1
H 0.2 -3.8 1.0
H -0.8 2.2 -0.3
H 0.8 1.8 1.4
H 1.5 3.0 0.3
H 3.0 1.2 0.8

19
transition state, 36.9 kcal/mol above the reactant
C -1.0 -0.5 -1.9
Si 0.1 -0.3 -0.4
O -0.6 -0.5 1.1
P 0.0 -1.5 2.2
O -0.7 -2.9 1.9
C -0.4 1.8 -0.2
Cl -0.7 2.7 -1.7
C 0.9 2.1 0.3
O 1.7 0.6 -0.3
H -1.9 0.1 -1.8
H -0.4 -0.2 -2.8
H -1.2 -1.6 -2.0
H 1.0 -1.6 -0.5
H -0.9 -1.1 3.2
H -0.1 -3.5 1.5
H -1.2 1.9 0.4
H 1.0 1.9 1.4
H 1.6 2.8 -0.1
H 2.4 0.1 0.1

19
product, -17.4 kcal/mol relative to the reactant
C -0.2 -0.4 -2.1
Si 0.9 -1.0 -0.7
O -0.0 -1.0 0.7
P 0.4 -1.7 2.1
O -0.7 -3.0 2.2
C -1.4 2.7 0.2
Cl -1.7 3.2 -1.4
C -0.2 2.4 0.6
O 2.1 0.1 -0.6
H -0.6 0.6 -1.9
H 0.3 -0.4 -3.0
H -1.1 -1.1 -2.2
H 1.5 -2.3 -0.9
H -0.4 -0.9 2.9
H -0.2 -3.8 2.0
H -2.3 2.5 0.8
H -0.1 2.0 1.6
H 0.7 2.5 0.0
H 2.8 -0.1 -0.0

Changing bonds at start, saddle and product (Å; atoms numbered as listed): Si2–C6 1.88, 2.20, 4.40; C8–O9 1.42, 1.78, 3.43; Si2–O9 3.00, 1.77, 1.64